Easiest reactions found, calculated (gas phase, electronic energies; reactants and products apart; from a machine-learned potential, ±3 kJ/mol)

{"reactant": "C=CC(=O)CCC#N.CBC", "reactions_kj_mol": [{"product": "CB(C)C(C)C(=O)CCC#N", "barrier": 7, "reaction_energy": -147, "type": "addition"}, {"product": "CB(C)C/C=C(\\O)CCC#N", "barrier": 148, "reaction_energy": -103, "type": "addition"}]}

---

{"reactant": "C=CC(=O)CP(C)C.CBC", "reactions_kj_mol": [{"product": "CB(C)C(C)C(=O)CP(C)C", "barrier": 22, "reaction_energy": -147, "type": "addition"}, {"product": "C=CB(C)C.CP(C)CC=O", "barrier": 127, "reaction_energy": -19}, {"product": "CB(C)C/C=C(/O)CP(C)C", "barrier": 298, "reaction_energy": -92, "type": "addition"}]}

---

{"reactant": "C=CC(=O)CCF.CBC", "reactions_kj_mol": [{"product": "CB(C)C(C)C(=O)CCF", "barrier": 18, "reaction_energy": -149, "type": "addition"}, {"product": "CBCC/C=C(\\O)CCF", "barrier": 179, "reaction_energy": -44, "type": "addition"}]}

---

{"reactant": "CBC.CS/C=C/C(C)=O", "reactions_kj_mol": [{"product": "CSCC(B(C)C)C(C)=O", "barrier": 6, "reaction_energy": -133, "type": "addition"}, {"product": "CB[C@H](C(C)=O)[C@H](C)SC", "barrier": 84, "reaction_energy": -79}, {"product": "C/C(O)=C/C1[S+](C)[B-]1(C)C", "barrier": 181, "reaction_energy": -110}]}

---

{"reactant": "C=CC(=O)CC=O.CBC", "reactions_kj_mol": [{"product": "CB(C)C(C)C(=O)CC=O", "barrier": 18, "reaction_energy": -145, "type": "addition"}, {"product": "CB(C)CCC(=O)CC=O", "barrier": 28, "reaction_energy": -134, "type": "addition"}, {"product": "CB(C)C/C=C(/O)CC=O", "barrier": 293, "reaction_energy": -99, "type": "addition"}]}

---

{"reactant": "CC#C/C=C/C(C)=O.CCO", "reactions_kj_mol": [{"product": "CCOC(C)=C=CCC(C)=O", "barrier": 216, "reaction_energy": -39, "type": "addition"}, {"product": "CC#C/C=C/[C]O.CCOC", "barrier": 459, "reaction_energy": 295}]}

---

{"reactant": "CCO.CO/C=C/C(C)=O", "reactions_kj_mol": [{"product": "COC(/C=C(/C)O)CCO", "barrier": 213, "reaction_energy": -37, "type": "addition"}, {"product": "CO[C@H](/C=C(/C)O)[C@@H](C)O", "barrier": 213, "reaction_energy": -50, "type": "addition"}, {"product": "CCOC(COC)C(C)=O", "barrier": 278, "reaction_energy": -32, "type": "addition"}, {"product": "C.CCOC(=O)/C=C/OC", "barrier": 287, "reaction_energy": -61}]}

---

{"reactant": "C#C/C=C/C(C)=O.CCO", "reactions_kj_mol": [{"product": "C#C/C=C/C(C)(O)OCC", "barrier": 146, "reaction_energy": -36, "type": "addition"}, {"product": "CCOC=C=CCC(C)=O", "barrier": 213, "reaction_energy": -62, "type": "addition"}, {"product": "C#CC(/C=C(/C)O)CCO", "barrier": 226, "reaction_energy": -34, "type": "addition"}]}